Calculated reactions (gas phase, electronic energies; products apart, ions in contact; closed-shell steps only)

reactant: BOC#CO/C(=C\N)[CH:1]([F:2])[SH:3]
product: BOC#CO/C(=C\N)[CH:1]=[S:3].[FH:2]
bonds: broken C1-F2, S3-H4; formed F2-H4
barrier: 36.8 ± 0.8 kcal/mol
reaction energy: 1.8 ± 0.8 kcal/mol

reactant: N/C=C(\O[C:2]#CO[BH2:1])C(F)[SH:3]
product: N/C=C1\O[CH:2]2[C]O[BH2-:1][S+:3]2C1F
bonds: broken S3-H4; formed B1-S3, C2-S3, C2-H4
barrier: 37.0 ± 2.1 kcal/mol
reaction energy: -16.8 ± 0.8 kcal/mol

reactant: BO[C:1]#[C:2]O/C(=C\[NH2:3])C(F)S
product: BO/[CH:1]=[C:2]1/OC(C(F)S)=C[NH:3]1
bonds: broken N3-H4; formed C1-H4, C2-N3
barrier: 37.2 ± 0.8 kcal/mol
reaction energy: -52.7 ± 0.8 kcal/mol

reactant: BOC#CO/C(=[CH:1]\N)[CH:2](S)[F:3]
product: BOC#CO/C([C:1]N)=[CH:2]\S.[FH:3]
bonds: broken C1-H4, C2-F3; formed F3-H4
barrier: 39.5 ± 0.8 kcal/mol
reaction energy: 35.8 ± 0.8 kcal/mol

reactant: O=C(CCl)C(=[NH:1])[OH:2]
product: O=C(CCl)C([NH2:1])=[O:2]
bonds: broken O2-H3; formed N1-H3
barrier: 37.6 ± 0.5 kcal/mol
reaction energy: -13.8 ± 0.5 kcal/mol

reactant: ClC[C:3](C(=[NH:1])[OH:2])=[O:4]
product: ClC[C:3]1([OH:4])C(=[O:2])[NH:1]1
bonds: broken O2-H5; formed N1-C3, O4-H5
barrier: 44.7 ± 0.5 kcal/mol
reaction energy: 27.9 ± 0.5 kcal/mol

reactant: N=C([OH:1])[C:2](CCl)=[O:3]
product: N=C1[O:1][C:2]1(CCl)[OH:3]
bonds: broken O1-H4; formed O1-C2, O3-H4
barrier: 50.2 ± 0.5 kcal/mol
reaction energy: 29.7 ± 0.5 kcal/mol

reactant: OC(=[NH:1])[C:2](CCl)=[O:3]
product: OC1=[N:1][C:2]1(CCl)[OH:3]
bonds: broken N1-H4; formed N1-C2, O3-H4
barrier: 57.5 ± 2.1 kcal/mol
reaction energy: 33.0 ± 0.5 kcal/mol

reactant: N=C(O)C(=[O:1])[CH2:2]Cl
product: N=C(O)/C([OH:1])=[CH:2]\Cl
bonds: broken C2-H3; formed O1-H3
barrier: 70.0 ± 0.5 kcal/mol
reaction energy: 8.1 ± 0.5 kcal/mol

reactant: N=[C:1]([OH:2])[C:3](=O)CCl
product: N=[C:1]=[O:2].O=[CH:3]CCl
bonds: broken C1-C3, O2-H4; formed C3-H4
barrier: 87.3 ± 0.5 kcal/mol
reaction energy: 5.8 ± 0.5 kcal/mol

reactant: COC1=C(C)[O:1]C[CH:2]1C
product: COC1=C(C)[OH+:1]C[C-:2]1C
bonds: broken C2-H3; formed O1-H3
barrier: 83.8 ± 0.5 kcal/mol
reaction energy: 75.6 ± 0.4 kcal/mol

reactant: CC(/C=C1\C(=[S:2])SC1N)=[CH:1]/C
product: CC1=CC2=C(S[C@H]2N)[S:2][C@@H:1]1C
bonds: formed C1-S2
barrier: 17.3 ± 0.8 kcal/mol
reaction energy: -8.2 ± 0.8 kcal/mol

reactant: CC(=C/[CH3:1])/C=[C:2]1\C(=S)SC1N
product: C/C(C=[CH2:1])=C/[C@@H:2]1C(=S)S[C@H]1N
bonds: broken C1-H3; formed C2-H3
barrier: 35.5 ± 0.8 kcal/mol
reaction energy: 2.8 ± 0.8 kcal/mol

reactant: C/C=C(C)\C=[C:1]1/[C:2](=S)[S:3][CH:4]1N
product: C/C=C(/C)C=[C:1]=[C:2]=S.N[CH:4]=[S:3]
bonds: broken C1-C4, C2-S3
barrier: 54.5 ± 0.8 kcal/mol
reaction energy: 31.3 ± 0.8 kcal/mol

reactant: C/[CH:1]=C(\C=[C:3]1/C(=S)SC1N)[CH3:2]
product: C[C@@H:1]1/C(=C/[C@H:3]2C(=S)S[C@H]2N)[CH2:2]1
bonds: broken C2-H4; formed C1-C2, C3-H4
barrier: 74.2 ± 2.1 kcal/mol
reaction energy: 22.3 ± 0.8 kcal/mol

reactant: O[CH:1]1C=C[O:2][CH2:3][O:4]1
product: O/[CH:1]=C/C=[O:2].[CH2:3]=[O:4]
bonds: broken C1-O4, O2-C3
barrier: 34.7 ± 0.3 kcal/mol
reaction energy: 19.1 ± 0.3 kcal/mol

reactant: C1=C[CH:2]([OH:1])[O:3]CO1
product: C(=C/[CH:2]=[O:1])/OC[OH:3]
bonds: broken O1-H4, C2-O3; formed O3-H4
barrier: 49.3 ± 0.3 kcal/mol
reaction energy: 5.2 ± 0.3 kcal/mol

reactant: C1=[CH:3][CH:2]([OH:1])[O:6][CH2:5][O:4]1
product: C([CH2:3][CH:2]=[O:1])=[O:4].[CH2:5]=[O:6]
bonds: broken O1-H7, C2-O6, O4-C5; formed C3-H7
barrier: 62.8 ± 0.3 kcal/mol
reaction energy: 19.1 ± 0.3 kcal/mol

reactant: OC1O[CH2:3][O:2]C=[CH:1]1
product: O[C@@H]1O[CH2:3][C@H:1]1C=[O:2]
bonds: broken O2-C3; formed C1-C3
barrier: 71.3 ± 0.3 kcal/mol
reaction energy: 10.1 ± 0.3 kcal/mol

reactant: C[O:3]C/[O+]=[CH:1]/C[CH2:2]Cl
product: C[O+:3]1CO[CH2:1]C[CH:2]1Cl
bonds: broken C2-H4; formed C1-H4, C2-O3
barrier: 40.5 ± 0.6 kcal/mol
reaction energy: -0.2 ± 0.6 kcal/mol

reactant: COC/[O+]=C/[CH2:1][CH2:2][Cl:3]
product: COC/[O+]=C/[CH:1]=[CH2:2].[ClH:3]
bonds: broken C1-H4, C2-Cl3; formed Cl3-H4
barrier: 44.8 ± 0.6 kcal/mol
reaction energy: 6.3 ± 0.6 kcal/mol

reactant: COC/[O+:2]=C/[CH2:1]CCl
product: COC[OH+:2]/C=[CH:1]/CCl
bonds: broken C1-H3; formed O2-H3
barrier: 71.7 ± 0.6 kcal/mol
reaction energy: 19.9 ± 0.6 kcal/mol

reactant: ClCC/C=[O+]/[CH2:1][O:2][CH3:3]
product: ClCC/C=[O+]/[CH:1]=[O:2].[CH4:3]
bonds: broken C1-H4, O2-C3; formed C3-H4
barrier: 83.5 ± 0.6 kcal/mol
reaction energy: 8.8 ± 0.6 kcal/mol